Ring closure (ring of 5): 12 computed examples (gas phase, electronic energies; closed-shell steps only)

reaction energy in kJ/mol
CSc1ccc(N=[N+]=[N-])cc1 → CSC1=CC2N=NN=C2C=C1: 106 ± 3
C=C(NN)OC(=C)C(=N)CC → CC/C([NH-])=C1/CC/C(=[NH+]\N)O1: 99 ± 3
CC(CO)(NN)OC=S → C[C@]1(CO)N[NH2+][C@H]([S-])O1: 31 ± 3
C#CN/C=C(\C)CC → CCC1(C)C=[C-][NH+]=C1: 62 ± 2
O=C=C1CNCC1(O)N=S → [O-]C1=C2CNCC2(O)N=[S+]1: 26 ± 9
C#CN1CCCCC1=O → [c-]1coc2[n+]1CCCC2: 50 ± 3
CS(=O)(=O)c1ccc(C=[N+]=[N-])cc1 → CS(=O)(=O)C1=CC2N=NC=C2C=C1: 91 ± 4
CS(=O)(=O)c1ccc(N=[N+]=[N-])cc1 → CS(=O)(=O)C1=CC2N=NN=C2C=C1: 112 ± 4
Cc1ccc(C(=O)N=[N+]=[N-])cc1 → Cc1ccc(-c2nnno2)cc1: 56 ± 4
[N-]=[N+]=NC(=O)c1ccc(O)cc1 → Oc1ccc(-c2nnno2)cc1: 57 ± 4
O=C=C1CC2=C(CO1)NN2 → [O-]C1=C2CC3=[NH+]NC31CO2: 225 ± 9
CC(=O)Oc1ccc(C(=O)N=[N+]=[N-])cc1 → CC(=O)Oc1ccc(-c2nnno2)cc1: 57 ± 4